Computed reactions, easiest found (gas phase, no zero-point energy; products apart; ±3 kJ/mol)

From C=C(OC=S)OC(C)=O

| product | barrier (kJ/mol) | reaction energy (kJ/mol) |
|---|---|---|
| CC(=O)CC(=O)OC=S | 178 | -67 |
| C=C=O.CC(=O)OC=S | 179 | 36 |
| CC(=O)OC(=O)CC=S | 180 | -83 |
| C#COC(C)=O.O=CS | 241 | 153 |